Loss of chloride, calculated (gas phase, no zero-point energy; products in contact; from a machine-learned potential, ±2 kJ/mol)

(reaction energy; kJ/mol)
- CC(=O)C(Cl)C[O-] → CC(=O)C1CO1.[Cl-]: -65
- C=CCC(Cl)C[O-] → C=CCC1CO1.[Cl-]: -68
- [O-]CC(Cl)CCl → OC/C=C/Cl.[Cl-]: -81
- COCC(Cl)C[O-] → COCCC=O.[Cl-]: -178
- [O-]CC(Cl)B(O)O → OB(O)C1CO1.[Cl-]: -129
- [O-]CC(Cl)CO → O=CCCO.[Cl-]: -133